Calculated reactions, lowest barriers found (gas phase, electronic energies; reactants and products apart; closed-shell steps only)

{
 "reactant": "CN(C=S)C(C)(C)C",
 "reactions_kcal_mol": [
  {
   "product": "C/N=C\\S.C=C(C)C",
   "barrier": 57.4,
   "reaction_energy": 30.0,
   "error": 0.6
  },
  {
   "product": "CS/C=N/C(C)(C)C",
   "barrier": 64.1,
   "reaction_energy": 4.3,
   "error": 0.6,
   "type": "[1,3] shift of a group"
  },
  {
   "product": "C/N=C/SC(C)(C)C",
   "barrier": 64.9,
   "reaction_energy": 6.3,
   "error": 0.6,
   "type": "[1,3] shift of a group"
  },
  {
   "product": "C=C(C)C.CNC=S",
   "barrier": 72.3,
   "reaction_energy": 18.4,
   "error": 0.6
  },
  {
   "product": "C.CC(C)(C)N=C=S",
   "barrier": 86.1,
   "reaction_energy": -0.1,
   "error": 2.1,
   "type": "loss of methane"
  },
  {
   "product": "C=NC(C)(C)C.C=S",
   "barrier": 88.8,
   "reaction_energy": 38.1,
   "error": 0.6
  }
 ]
}
{
 "reactant": "CC#CCN.NC1(P)CC1",
 "reactions_kcal_mol": [
  {
   "product": "C/C=C(\\CN)PC1(N)CC1",
   "barrier": 50.4,
   "reaction_energy": -38.0,
   "error": 0.7,
   "type": "addition"
  }
 ]
}